Easiest reactions found, calculated (electronic energies, gas phase; relative to separate molecules; ±0.8 kcal/mol)

From C/C=C(/N)N=O.CP1C(=O)C1S

| product | reaction energy (kcal/mol) | barrier (kcal/mol) | kind |
|---|---|---|---|
| C=C[C@](N)(N=O)[C@@]1(O)[C@H](S)P1C | -17.1 | 27.5 | addition |